[3+2] cycloaddition, calculated (gas phase, electronic energies; relative to separate molecules; machine-learned potential)

(reaction energy, barrier; kcal/mol)
CN=[N+]=[N-].O=C(CO)OO>>CN1N=NOC1(CO)OO  10.1 ± 0.7  24.3 ± 0.7
C#[N+][O-].CP(C)CC(=O)OO>>CP(C)CC1(OO)OC=NO1  -23.0 ± 0.8  26.2 ± 0.8
C=[O+][O-].O=C(Cc1ccncc1)OO>>O=C(CC1=CC=N[C@@H]2COO[C@H]12)OO  -35.5 ± 1.0  4.7 ± 1.0
C=[N+]=[N-].CS(=O)(=O)CC(=O)OO>>CS(=O)(=O)CC1(OO)N=NCO1  -12.2 ± 0.8  26.6 ± 0.8
C=[O+][O-].COCCC(=O)OO>>COCCC1(OO)OCOO1  -40.3 ± 0.5  0.8 ± 0.5
C#[N+][O-].O=CCC(=O)OO>>O=C(CC1OC=NO1)OO  -37.6 ± 0.7  12.8 ± 0.7